[R]C=CC#N with bromide (substitution at carbon): calculated barriers for 9 substituents R (electronic energies, gas phase; relative to the pair in contact; products in contact; closed-shell steps only; lowest routes found; from a machine-learned potential, ±2 kJ/mol)

R = cyclopropyl: N#C/C=C\C1CC1.[Br-] → Br/C=C/C1CC1.[C-]#N

barrier, reaction energy (kJ/mol)
R = trimethylsilyl, 287, 173
R = hydroxy, 291, 150
R = ethynyl, 327, 205
R = fluoro, 331, 218
R = methyl, 318, 194
R = cyano, 321, 202
R = oxiranyl, 313, 187
R = H, 305, 194
R = cyclopropyl, 347, 215